Addition, calculated (gas phase, electronic energies; relative to separate molecules; closed-shell steps only; from a machine-learned potential)

barrier in kcal/mol
CC1=C(CS)N1.FC1=C(Br)CC1 | C[C@@]1([C@]2(F)CC[C@H]2Br)N=C1CS | 13.5 ± 0.8
C=[N+](C)[O-].NC(=O)CCF | CN(O)CNC(=O)CCF | 19.8 ± 0.7
CC(=O)O.COC(=O)CC(N)=O | COC(=O)CC(=N)OC(C)(O)O | 24.7 ± 0.8
C#N.C=C(C)NC(C)=O | CC(=O)/N=C(\C)CC=N | 26.9 ± 0.7
C#CCCC(N)=O.C#N | C#CCCC(=N)OC=N | 28.9 ± 0.6
CC(=O)NCCO.O=[O+][O-] | O=C(COOO)NCCO | 31.2 ± 2.1
C=C=C=NSC.ON1C=CSC1 | CS[N-]C#CCC1C=[S+]CN1O | 31.6 ± 2.2
CC(=O)NCCl.CS | CSC(C)(O)NCCl | 35.0 ± 0.6
C=COC.NC(=O)CC(=O)O | COC(C)OC(=N)CC(=O)O | 35.2 ± 0.8
C=CC(S)C=S.C=CC1CC1=O | O=C1C/C1=C\CCCC(S)C=S | 36.2 ± 0.8
CN/C(C)=C\P.CSNCS | CNC(C)(CP)N(CS)SC | 37.1 ± 0.8
CNC.NC(=O)CC=O | CN(C)C(N)(O)CC=O | 37.6 ± 0.7
CCC(N)=O.CCO | CCOC(N)(O)CC | 38.7 ± 0.6
CC(N)=O.O | CC(N)(O)O | 40.2 ± 0.3
C=CC=C.NC(=O)CCl | C/C=C\COC(=N)CCl | 42.9 ± 0.7
C=CC(=C)C.NC(=O)CCCl | C=CC(C)(C)O/C(N)=C\CCl | 43.6 ± 0.8
C=COC.N#CCCC(N)=O | COC(C)OC(=N)CCC#N | 43.6 ± 0.8
C=P.CC(=O)NC1CC1 | C/C(=N/C1CC1)OCP | 44.0 ± 0.6
C=CO.CC(=O)NP(C)C | C/C(=N/P(C)C)OC(C)O | 46.6 ± 0.7
C1=CCC=C1.NC(=O)CC(=O)O | O=C(O)CC(=O)NC1C=CCC1 | 50.1 ± 0.8
C=P.CC(=O)NCC(N)=O | C/C(=N/CC(N)=O)OCP | 52.5 ± 0.7
C=CC=C.CC(=O)NC1CCC1 | C=CCCOC(=C)NC1CCC1 | 55.3 ± 0.8
C=CC=C.CC(=O)NC=O | C/C=C\CCC(=O)NC=O | 59.2 ± 2.1
NC(=O)Cc1ccco1.NO | NC(=O)CC1=CCC(NO)O1 | 60.8 ± 0.8
C#N.CC(=O)NC1CCC1 | CC(=O)N(C=N)C1CCC1 | 62.1 ± 0.7